Computed barriers for different R in [R]COC(=O)OC with methanethiolate (substitution at carbon) (gas phase, no zero-point energy; relative to the pair in contact; products in contact; lowest routes found; machine-learned potential, ±0.8 kcal/mol)

R = amino: COC(=O)OCN.C[S-] → CSC.NCOC(=O)[O-]

| R | barrier (kcal/mol) | reaction energy (kcal/mol) |
|---|---|---|
| methylsulfonyl | 9 | -36 |
| trifluoromethyl | 9 | -34 |
| acetoxy | 9 | -33 |
| hydroxymethyl | 11 | -31 |
| H | 12 | -27 |
| cyclopropyl | 12 | -27 |
| oxiranyl | 17 | -24 |
| amino | 18 | -22 |